Calculated barriers (gas phase, no zero-point energy; relative to separate molecules; closed-shell steps only; from a machine-learned potential)

C=CC(C)(OC)C(O)=S

| product | barrier (kJ/mol) | kind |
|---|---|---|
| C=CC(C)(OC)C(=O)S | 123 ± 3 | [1,3] hydrogen shift |
| C/C=C(/C)OC.O=C=S | 152 ± 3 |  |
| C/C=C(\C)OC.O=C=S | 164 ± 3 |  |
| C/C=C(\C)C(O)=S.C=O | 195 ± 3 | loss of formaldehyde |
| C=C/C(C)=C(/O)S.C=O | 198 ± 3 | loss of formaldehyde |
| C=C[C-](C)[OH+]C.O=C=S | 262 ± 3 |  |

C=C(N)C(O)Br.COc1cn(Br)s[nH]o1

| product | barrier (kJ/mol) | kind |
|---|---|---|
| COc1cn(Br)sn(C[C@@H](N)[C@H](O)Br)o1 | 283 ± 4 | addition |

N=CON=C=S.NC#CPO

| product | barrier (kJ/mol) | kind |
|---|---|---|
| N=CO/N=C(/S)C(N)=C=PO | 63 ± 3 | addition |
| N#CSC(=C=N)PO.N=CO | 66 ± 3 |  |
| N=C=C(NC=O)PO.N=C=S | 71 ± 9 |  |
| N=C=C(PO)C(N)ON=C=S | 84 ± 3 | addition |

C[Si](O)(F)CC=O

| product | barrier (kJ/mol) | kind |
|---|---|---|
| C=CO[Si](C)(O)F | 140 ± 2 | [1,3] shift of a group |
| C[Si](O)(F)/C=C\O | 260 ± 2 | [1,3] hydrogen shift |
| C.O=CC[Si](=O)F | 306 ± 2 | loss of methane |

O=C1OCC2C(Cl)=C12

| product | barrier (kJ/mol) | kind |
|---|---|---|
| C=C/C(Cl)=C1/OC1=O | 161 ± 3 |  |
| C=O.O=C=C1C=C1Cl | 230 ± 2 | retro-[4+2] cycloaddition |
| O=C=C1[C@@H](Cl)[C@@H]1C=O | 243 ± 3 |  |

CCC1(Br)N/C(=N/O)CC1=O

| product | barrier (kJ/mol) | kind |
|---|---|---|
| Br.CCC1=N/C(=N/O)CC1=O | 107 ± 3 | loss of hydrogen bromide |
| CCC1(Br)N=C(NO)CC1=O | 228 ± 3 | [1,3] hydrogen shift |
| CCC1(Br)[NH2+]/C(=N/O)C=C1[O-] | 304 ± 3 | hydrogen shift |
| CCC1(Br)N/C(=N/O)C=C1O | 329 ± 3 | [1,3] hydrogen shift |
| CC[C@@]1(Br)N[C@@H](N=O)CC1=O | 355 ± 3 | [1,3] hydrogen shift |
| C/C=C(/Br)N/C(CC=O)=N/O | 382 ± 9 |  |

BCNC(C)(C)CC

| product | barrier (kJ/mol) | kind |
|---|---|---|
| BCN.C=C(C)CC | 292 ± 2 |  |

C#CC(O)BC

| product | barrier (kJ/mol) | kind |
|---|---|---|
| CBC=C=CO | 36 ± 2 | [1,3] shift of a group |
| C/C=C1/BC1O | 230 ± 2 |  |
| C=C1OC1BC | 344 ± 2 |  |

CCP(C)C=O.CP(CS)SS

| product | barrier (kJ/mol) | kind |
|---|---|---|
| CCP(C)C(O)SSP(C)CS | 147 ± 4 | addition |

COC([O-])(F)CN(C)C

| product | barrier (kJ/mol) | kind |
|---|---|---|
| COC(=O)CN(C)C.[F-] | 17 ± 3 | dissociation |
| CN(C)CC(=O)F.[CH2-]O | 361 ± 3 |  |
| CN(C)CC1(O)CO1.[F-] | 395 ± 3 | loss of fluoride |

N=CCC1CCSS1

| product | barrier (kJ/mol) | kind |
|---|---|---|
| N/C=C/C1CCSS1 | 278 ± 2 | [1,3] hydrogen shift |
| N=CC/C=C\CSS | 278 ± 9 |  |
| C=CC(CC=N)SS | 285 ± 9 |  |

C/C=C(/C)C#N.CN(S)C(N)F

| product | barrier (kJ/mol) | kind |
|---|---|---|
| C[C@@H](N)[C@](C)(C#N)[C@@H](F)N(C)S | 316 ± 4 |  |
| C/C=C(/C)[C]NNC(F)N(C)S | 356 ± 4 | addition |